Computed reactant, transition state and product (gas phase, electronic energies; machine-learned potential, ±1.2 kcal/mol)

CN1SC1=O → CN=S.[C-]#[O+] (retro-[2+1] cycloaddition)

8
reactant, positions in Å
C -0.176 0.412 -0.925
N 0.266 0.551 0.467
S -1.041 0.312 1.778
C 0.347 -0.602 1.197
O 0.966 -1.604 1.301
H -0.545 1.375 -1.265
H -0.955 -0.343 -1.029
H 0.697 0.131 -1.510

8
transition state, 34 kcal/mol above the reactant
C -0.074 0.550 -0.934
N 0.467 0.758 0.413
S -0.731 0.447 1.587
C -0.034 -1.003 1.485
O 0.497 -2.025 1.370
H -0.965 1.152 -1.138
H -0.314 -0.498 -1.146
H 0.713 0.852 -1.623

8
product, 11 kcal/mol relative to the reactant
C -0.130 1.226 -1.186
N -0.024 1.591 0.218
S -0.098 0.439 1.275
C -0.225 -2.942 2.458
O 0.484 -3.600 1.876
H -0.950 1.802 -1.611
H -0.283 0.158 -1.342
H 0.784 1.559 -1.676

Bond lengths, start to saddle to product (Å; atoms in order): N2–C4 1.37, 2.12, 5.06; S3–C4 1.76, 1.61, 3.58